Calculated reactions, lowest barriers found (electronic energies, gas phase; products apart, ions in contact; from a machine-learned potential, ±0.03 eV)

Reactions of NSC(C=S)OC=O
* NSC1=CSC(O)O1, Ea = 1.62 eV   reaction energy +0.03 eV
* NS/C=C/SOC=O, Ea = 1.75 eV   reaction energy +0.37 eV
* NS/C=C/S.O=C=O, Ea = 1.89 eV   reaction energy -0.88 eV
* O[C@@H]1NS[C@@H](C=S)O1, Ea = 1.96 eV   reaction energy +0.20 eV
* NSC1OCOC1=S, Ea = 3.25 eV   reaction energy +0.02 eV
Reactions of C=CCC1=CC(=O)C=CC1(N)[O-]
* C=CCC1(N)C=C([O-])C=CC1=O, Ea = 0.64 eV   reaction energy -0.26 eV
* C=CCC1=CC([O-])=CC(N)C1=O, Ea = 0.73 eV   reaction energy -0.24 eV
* C=C/C=C1\C=C([O-])C=CC1=O.N, Ea = 1.35 eV   reaction energy -0.75 eV